Calculated reactions (gas phase, no zero-point energy; from a machine-learned potential, ±0.7 kcal/mol)

reaction, barrier (kcal/mol)
CC(C)(C)O[N+](=O)/C=C\O>>CC(C)CO[N+](=O)/C=C\O  29.7
CC(C)(C)O[N+](=O)/C=C\O>>COC(C)(C)/[N+](O)=C/C=O  53.4
CC(C)(C)O[N+](=O)/C=C\O>>COC(C)(C)[N+](=O)/C=C\O  53.4
CC(C)(C)O[N+](=O)/C=C\O>>CC1(C)CO/[N+](=C\CO)O1  88.2
C=C1SC/C(=C\C)CC1O>>C=C1C[C@H](O)C(=S)C[C@@H]1C  32.5
C=C1SC/C(=C\C)CC1O>>C/C=C1\C[S+]=C(C)C([O-])C1  58.5
C=C1SC/C(=C\C)CC1O>>C#CC(O)C/C(=C/C)CS  91.8
C=C1SC/C(=C\C)CC1O>>C=C(C=O)SC/C(C)=C\C  96.5